Calculated relative energies of isomers, kcal/mol (gas phase, no zero-point energy; best shapes found; ±0.3 kcal/mol)

C=CC(O)C(=O)O < O=C(O)C1CCO1 < O=C1OC1CCO < OC(O)=C1CCO1
0.0, 10.8, 26.7, 38.7